Computed reactions, easiest found (gas phase, electronic energies; relative to the pair in contact; products in contact; ±0.3 kcal/mol)

{"reactant": "C=CC(C)=O.C=C[O-]", "reactions_kcal_mol": [{"product": "C=COC/C=C(\\C)[O-]", "reaction_energy": 5.6, "barrier": 9.3, "type": "addition"}, {"product": "C=COC/C=C(/C)[O-]", "reaction_energy": 1.0, "barrier": 11.5, "type": "addition"}, {"product": "C=CC(=C)[O-].C=CO", "reaction_energy": 7.9, "barrier": 11.7, "type": "hydrogen transfer between molecules"}, {"product": "C=COC(C)=O.[CH-]=C", "reaction_energy": 51.3, "barrier": 58.3, "type": "substitution at carbon"}]}